Easiest reactions found, calculated (gas phase, no zero-point energy; closed-shell steps only; ±0.7 kcal/mol)

Reactions of C=C[C@H](BCN)[C@@H](C)CC
  CC[C@H](C)[C@H]1BCNCC1   ΔE = -13 kcal/mol; activation energy 59 kcal/mol
  C[C@H]1CC[C@H](C)C1BCN   ΔE = -15 kcal/mol; activation energy 94 kcal/mol